Calculated relative energies of isomers, kcal/mol (electronic energies, gas phase; best shapes found; from a machine-learned potential)

CNOC(CO)C(=N)CN  0.0
C[NH+]([O-])C(CO)C(=N)CN  5.3 ± 0.7
CNO[C@H]1CO[C@]1(N)CN  6.2 ± 0.7

---

C=C/C(=C\C/C=C/C)CC  0.0
C=CCC/C=C(/C=C)CC  1.5 ± 0.4
C=C=C(CC)[C@H]1CC[C@H]1C  15.6 ± 0.4

---

CCCN(C)C(C)=S  0.0
CCCC/C(S)=N/C  6.3 ± 0.6
C=C(S)N(C)CCC  19.0 ± 0.6
C=C([S-])[NH+](C)CCC  31.4 ± 0.6

---

CC/C=C(/O)C#N  0.0
C/N=C1\CC=C1O  23.7 ± 0.5
C=CC(O)=C=NC  35.4 ± 0.5
C/C=C(\[O-])C#[N+]C  45.1 ± 0.5
C=N[C]/C(O)=C\C  48.6 ± 0.5
C=NC1=C(O)C1C  56.4 ± 0.5

---

C=CC=N  0.0
C1=NCC1  13.1 ± 0.3
C1[C@H]2N[C@@H]12  42.9 ± 0.3
C1=[NH+][CH-]C1  53.8 ± 0.3

---

CC(=O)C(N)C#CSS  0.0
C=C1O/C(=C/SS)C1N  2.6 ± 0.6
C=C(O)C(N)C#CSS  9.3 ± 0.6
C=C(O)/C(N)=C\[C]SS  12.8 ± 0.7
C=C(O)C(N)C=C=S=S  14.6 ± 0.6
C[C@]1(O)N[C@@H]1C#CSS  17.6 ± 0.6